[1,3] hydrogen shift: 6 computed examples (electronic energies, gas phase; closed-shell steps only; ±0.6 kcal/mol)

barrier, reaction energy in kcal/mol
- C[BH-](C)C(C=[N+](C)C)CO → CB(C)C(CO)CN(C)C: 6.2, -21.2
- CNC(S)CC(C)C → C[NH2+]C([S-])CC(C)C: 27.1, 16.5
- C=NN(CBC)C(=C)N → C=NN(CBC)C(C)=N: 54.5, -8.1
- CS(=O)(=O)[C@H]1C[C@@H]1/C=C/Cl → CS(=O)(O)=C1CC1/C=C/Cl: 68.2, 54.9
- NOCC(=O)C=O → NO/C=C(/O)C=O: 71.8, 9.6
- C/C(N)=C/C(C)=C(/O)Cl → C=C([NH3+])[CH-]/C(C)=C(/O)Cl: 76.6, 56.2